Isomers by computed energy, kcal/mol (gas phase, no zero-point energy; best shapes found)

| isomer | energy |
|---|---|
| C=C(C)C(=C)OC(C)=O | 0.0 |
| C=C1O[C@@H]2C[C@@]1(C)CO2 | 4.8 ± 0.4 |
| C=C1COC(C)OC1=C | 17.2 ± 0.4 |
| C=COCC(=C)C(C)=O | 20.0 ± 0.4 |
| CC1OCC2=C(CC2)O1 | 26.7 ± 0.4 |
| C=COCC(=C)C(=C)O | 31.2 ± 0.4 |
| C=COC(=C)C(=C)CO | 34.5 ± 0.4 |
| C=C1[C@@H]2O[C@@H](C)O[C@]12C | 41.6 ± 0.4 |
| C#CC(=C)COC(C)O | 42.9 ± 0.4 |
| C=C1COC(C)=[O+][C-]1C | 52.7 ± 2.0 |

| isomer | energy |
|---|---|
| NC(=O)C1=C(S)CC1=O | 0.0 |
| N/C(O)=C1\C(=O)CC1=S | 1.7 ± 0.6 |
| N=C(O)C1C(=O)CC1=S | 24.3 ± 0.7 |
| N/C(O)=C1\C(=O)C=C1S | 27.9 ± 0.6 |
| NC(=O)C1=C(O)C=C1S | 44.9 ± 0.6 |

| isomer | energy |
|---|---|
| CO[C@@]1(Cl)CCO[C@H](Cl)N1 | 0.0 |
| COC(Cl)(CCO)/N=C/Cl | 13.6 ± 0.7 |
| C=C[C@@](Cl)(N[C@H](O)Cl)OC | 15.4 ± 0.7 |

| isomer | energy |
|---|---|
| CN(CF)C1CCCO1 | 0.0 |
| CN(/C=C/CCO)CF | 8.9 ± 0.6 |
| CN([C]CCCO)CF | 43.5 ± 0.6 |